Isomers, calculated energies in kJ/mol (gas phase, electronic energies; best shapes found; from a machine-learned potential)

NC(C=O)CCC=O  0
N/C(=C\O)CCC=O  9 ± 2
N=CCCC(O)C=O  17 ± 2
CC[C@H]1ON=C[C@@H]1O  110 ± 2
O[C@@H]1[C@H]2CC[C@@H]1NO2  122 ± 2
O=CC1CCCNO1  131 ± 2

---

C=CN1CNC(=C)C1  0
C=CC(=C)NCN=C  33 ± 2
C1=C2CN(CC1)CN2  106 ± 2
[C-]1=C2CN(CC1)C[NH2+]2  348 ± 2

---

[NH+]#CCON=O  0
N=C=C[N+](=O)O  15 ± 2
[NH+]#CC[N+](=O)[O-]  35 ± 2
N#CC[N+](=O)O  66 ± 2

---

S=C=CC(=S)N=C=S  0
S=C=NC1=CC(=S)S1  9 ± 2
S=C1C=C=NC(=S)S1  124 ± 2
S=C([S-])C=C=NC#[S+]  199 ± 9
S=C1N=C2SC(=S)C12  211 ± 2

---

COC(C)/C(C)=N\C#N  0
C=CC(C)(O)N(C)C#N  8 ± 3
C[C@H]1O[C@]1(C)N(C)C#N  41 ± 3

---

CC/C=C(/CC)C(=O)CCl  0
C/C=C\C(CC)=C(/O)CCl  24 ± 3
C=C/C(CC)=C(/CCl)OC  86 ± 3

---

C1=C2CCCSB2CN1  0
SC1CCC2=CNCB21  134 ± 3
S[C@H]1CC[C@H]2CN=CB21  162 ± 3
S=CCCC1=CNCB1  184 ± 3

---

CN/N=C/C(C)P  0
C/N=N/CC(C)P  3 ± 2
C=NNCC(C)P  14 ± 2

---

CC(/N=C1/BN1)SC(=O)CN  0
NCC(=O)CC(S)/N=C1/BN1  16 ± 3
NC[C@]1(O)C[C@H](/N=C2/BN2)S1  31 ± 3
NCC(O)(S)C/C=N\C1=NB1  40 ± 3

---

SCC1=CC=CC1  0
SCC1=CCC=C1  0
C1=C2CSC2CC1  47 ± 2